Isomers by computed energy, eV (gas phase, electronic energies; best shapes found; machine-learned potential)

isomer,energy
C=C1CC(=O)P(C)S1,0.00
C=C1C=C(O)P(C)S1,0.20 ± 0.02
CP1CC(=S)CC1=O,0.34 ± 0.02
C/P=C1/CC(=S)CO1,1.32 ± 0.02
C/P=C1\CC(=S)CO1,1.38 ± 0.02
C=PC(=O)CC(C)=S,1.45 ± 0.02
CP1OC12CC(=S)C2,1.60 ± 0.02
C=PC(=O)CC(=C)S,1.66 ± 0.02
CP1S[C@]23CO[C@]12C3,2.81 ± 0.02

isomer,energy
CC1=C(C#N)CCC1=S,0.00
CC1=C(S)CC=C1C#N,0.28 ± 0.03
C=C1C(=S)CCC1C#N,0.46 ± 0.03
C=C1C(=S)CCC1=C=N,1.46 ± 0.03
CC1=C(C#[NH+])CC=C1[S-],2.27 ± 0.09

isomer,energy
F[Si]1(F)C=CSC1=S,0.00
F[Si]1(F)C(=S)[C@H]2S[C@H]21,0.97 ± 0.02
C#C[Si](F)(F)C(=S)S,1.14 ± 0.02
F[Si]1(F)C(=S)C1C=S,2.46 ± 0.02
F[Si]1(F)C=[C-][S+]=C1S,2.57 ± 0.09